Easiest reactions found, calculated (gas phase, no zero-point energy; closed-shell steps only; ±0.5 kcal/mol)

# CN1C=NCN1C
* C=N/C=N\CNC, barrier 64 kcal/mol, ΔE = -2 kcal/mol
* CN1[C]NCN1C, barrier 69 kcal/mol, ΔE = 21 kcal/mol  ([1,2] hydrogen shift)
* C=NCN/C=N/C, barrier 73 kcal/mol, ΔE = -11 kcal/mol


# C=C1C[C@@H](OC)[C@]1(C)N
* CO[C@@H]1C[C@@]2(C)N[C@@]12C, barrier 80 kcal/mol, ΔE = 9 kcal/mol
* C=C(CCOC)C(C)=N, barrier 89 kcal/mol, ΔE = -8 kcal/mol